Easiest reactions found, calculated (gas phase, no zero-point energy; ±3 kJ/mol)

# C=C(F)OC#C[C@@]1(C)S[C@H]1S

| product | barrier (kJ/mol) | reaction energy (kJ/mol) | kind |
|---|---|---|---|
| C=C(F)OC=C=C(C)SC=S | 120 | -54 |  |
| C=C(F)OC#CC(C)(S)C=S | 164 | 24 |  |